Calculated relative energies of isomers, kJ/mol (electronic energies, gas phase; best shapes found; from a machine-learned potential, ±1.7 kJ/mol)

isomer,energy
CC(=O)OCC1CCOC1=O,0
C=C(CCO)C(=O)OC(C)=O,90
CC(=O)OCC(=C=O)CCO,134
CC1(O)OC/C(=C/CO)C1=O,157

isomer,energy
CC#CCCC(C)=C=O,0
CC=C=CCC(C)=C=O,7
CC#CC1CC(C)=C1O,36
C=C1C[C@H]2/C(=C\C)[C@@]12O,86